Computed reactions, easiest found (gas phase, no zero-point energy; products apart; closed-shell steps only; machine-learned potential)

Reactant: NCNS
Product: C=NS.N
Barrier: 225 ± 1 kJ/mol
Reaction energy: 53 ± 1 kJ/mol

Reactant: NCNS
Product: C=N.NS
Barrier: 248 ± 2 kJ/mol
Reaction energy: 83 ± 1 kJ/mol

Reactant: NCNS
Product: NS.[CH]N
Barrier: 271 ± 1 kJ/mol
Reaction energy: 233 ± 1 kJ/mol

* * *

Reactant: CC/C(P)=N\P
Product: CCC(=P)NP
Barrier: 170 ± 2 kJ/mol
Reaction energy: -29 ± 2 kJ/mol

* * *

Reactant: CCCC(O)(C#N)C=O
Product: CCC[C@]1(C#N)O[C@H]1O
Barrier: 231 ± 3 kJ/mol
Reaction energy: 58 ± 3 kJ/mol

Reactant: CCCC(O)(C#N)C=O
Product: CCCC(=O)C=O.[C-]#[NH+]
Barrier: 265 ± 3 kJ/mol
Reaction energy: 132 ± 3 kJ/mol

Reactant: CCCC(O)(C#N)C=O
Product: C=CC.N=C=C(O)C=O
Barrier: 303 ± 3 kJ/mol
Reaction energy: 190 ± 3 kJ/mol

Reactant: CCCC(O)(C#N)C=O
Product: CC/C=C(\C#N)C=O.O
Barrier: 311 ± 3 kJ/mol
Reaction energy: 30 ± 3 kJ/mol

Reactant: CCCC(O)(C#N)C=O
Product: C=O.CCCC(=O)C#N
Barrier: 436 ± 3 kJ/mol
Reaction energy: 88 ± 3 kJ/mol